Lowest calculated barriers found (gas phase, no zero-point energy; reactants and products apart; machine-learned potential)

**CS.CSC(C)=O**
1. CSC(C)(O)SC; activation energy 40.5 ± 0.5 kcal/mol, energy change -1.4 ± 0.5 kcal/mol  (addition)
2. CC=O.CSSC; activation energy 77.5 ± 2.1 kcal/mol, energy change 7.6 ± 0.5 kcal/mol
3. COC(C)(S)SC; activation energy 83.8 ± 0.5 kcal/mol, energy change 7.7 ± 0.5 kcal/mol

**C=N/N=C\CO.CNC1CCP1**
1. C=NN1C(CO)[PH]12CCC2NC; activation energy 17.7 ± 0.8 kcal/mol, energy change 14.2 ± 0.9 kcal/mol  ([2+1] cycloaddition)

**C#[N+][O-].CSC(=O)Cc1ccc(F)cc1**
1. CS/C=N\OC(=O)Cc1ccc(F)cc1; activation energy 18.4 ± 1.1 kcal/mol, energy change -32.5 ± 1.1 kcal/mol
2. CSC1(Cc2ccc(F)cc2)OC=NO1; activation energy 20.2 ± 1.1 kcal/mol, energy change -26.9 ± 1.1 kcal/mol  ([3+2] cycloaddition)
3. CSC(=O)CC1=C[C@@H]2C=NO[C@]2(F)C=C1; activation energy 23.8 ± 1.1 kcal/mol, energy change -20.1 ± 1.1 kcal/mol  (cycloaddition)
4. C#N.CS(=O)C(=O)Cc1ccc(F)cc1; activation energy 49.1 ± 1.1 kcal/mol, energy change -24.6 ± 1.1 kcal/mol  (substitution at oxygen)

**C=C(C)CC(=O)SC.N**
1. C=C(C)CC(N)=O.CS; activation energy 37.4 ± 0.6 kcal/mol, energy change -2.5 ± 0.6 kcal/mol
2. C=C(C)CC(N)(O)SC; activation energy 41.3 ± 0.6 kcal/mol, energy change 1.4 ± 0.6 kcal/mol  (addition)
3. CSC(=O)CC(C)(C)N; activation energy 57.9 ± 0.6 kcal/mol, energy change -16.6 ± 0.6 kcal/mol  (addition)
4. CSC(=O)CC(C)CN; activation energy 58.8 ± 0.6 kcal/mol, energy change -13.7 ± 0.6 kcal/mol  (addition)
5. CS[C@@]1(N)C[C@@H](C)CO1; activation energy 72.7 ± 0.7 kcal/mol, energy change -6.1 ± 0.6 kcal/mol

**CSC(=O)CCO.Cl**
1. CSC(O)(Cl)CCO; activation energy 26.1 ± 0.6 kcal/mol, energy change 2.0 ± 0.6 kcal/mol  (addition)
2. CS.O=C(Cl)CCO; activation energy 28.9 ± 0.6 kcal/mol, energy change 8.1 ± 0.6 kcal/mol

**N=CCCC(N)S**
1. N[C@@H]1CC[C@H](N)S1; activation energy 30.6 ± 0.5 kcal/mol, energy change -15.8 ± 0.5 kcal/mol
2. N=CCCC([NH3+])[S-]; activation energy 33.9 ± 0.5 kcal/mol, energy change 22.5 ± 0.5 kcal/mol  ([1,3] hydrogen shift)
3. N=CCCC=N.S; activation energy 44.8 ± 0.5 kcal/mol, energy change 16.3 ± 0.5 kcal/mol  (loss of hydrogen sulfide)
4. CCC=N.NC=S; activation energy 75.0 ± 0.5 kcal/mol, energy change 6.0 ± 0.5 kcal/mol
5. NC1CCCNS1; activation energy 80.8 ± 0.5 kcal/mol, energy change -6.1 ± 0.5 kcal/mol
6. CCC(N)SC=N; activation energy 90.1 ± 0.5 kcal/mol, energy change -5.7 ± 0.5 kcal/mol